Calculated reactions (electronic energies, gas phase; closed-shell steps only; from a machine-learned potential)

reactant: C=C1OCC[C:1]1([CH3:2])[Br:3]
product: C=C1OCC[C:1]1=[CH2:2].[BrH:3]
bonds: broken C1-Br3, C2-H4; formed Br3-H4
barrier: 43.7 ± 0.6 kcal/mol

reactant: C[C:2]1([Br:3])CCOC1=[CH2:1]
product: C[C:2]1=C([CH2:1][Br:3])OCC1
bonds: broken C2-Br3; formed C1-Br3
barrier: 44.5 ± 2.1 kcal/mol

reactant: C=C1OC[CH2:1][C:2]1(C)[Br:3]
product: C=C1OC[CH:1]=[C:2]1C.[BrH:3]
bonds: broken C1-H4, C2-Br3; formed Br3-H4
barrier: 45.4 ± 0.6 kcal/mol

reactant: C=C1OC[CH2:1][C:2]1(C)[Br:3]
product: C=C1OC[C@@H:1]([Br:3])[C@H:2]1C
bonds: broken C1-H4, C2-Br3; formed C1-Br3, C2-H4
barrier: 62.1 ± 0.6 kcal/mol

reactant: CN[C@@H](N=N)[C@H:1]([NH2:2])[O:3]C
product: CNC(N=N)[CH:1]=[NH:2].C[OH:3]
bonds: broken C1-O3, N2-H4; formed O3-H4
barrier: 59.6 ± 0.6 kcal/mol